Loss of hydrogen chloride, calculated barrier and reaction energy (electronic energies, gas phase; products apart; closed-shell steps only)

(barrier, reaction energy; kcal/mol)
CC(=O)CC(Cl)Oc1ccccc1 | CC(=O)/C=C/Oc1ccccc1.Cl | 41.1 ± 0.9 | 16.8 ± 0.9
CCCC(Cl)c1ccco1 | CC/C=C/c1ccco1.Cl | 47.1 ± 0.8 | 14.2 ± 0.7
CC(Cl)c1ccco1 | C=Cc1ccco1.Cl | 47.5 ± 0.6 | 16.1 ± 0.6
CC(Cl)C1CC1 | C=CC1CC1.Cl | 50.5 ± 0.4 | 20.9 ± 0.4
CC(Cl)(CBr)CCN | C/C(=C\CN)CBr.Cl | 53.1 ± 0.6 | 17.4 ± 0.6
C=CCC(Cl)C[SiH3] | C=CC/C=C/[SiH3].Cl | 55.0 ± 0.5 | 18.8 ± 0.5
C=CCC(Cl)C[SiH3] | C=CC/C=C\[SiH3].Cl | 55.4 ± 0.5 | 20.4 ± 0.5
COC(=O)CC(Cl)CC(C)=O | COC(=O)C/C=C/C(C)=O.Cl | 57.7 ± 0.8 | 18.5 ± 0.8
[SiH3]CCCl | C=C[SiH3].Cl | 59.0 ± 0.3 | 19.2 ± 0.3
OB(O)C(Cl)Cc1ccncc1 | Cl.OB(O)/C=C\c1ccncc1 | 59.2 ± 0.8 | 17.4 ± 0.8
NCC(Cl)CCl | Cl.NC/C=C/Cl | 59.5 ± 0.4 | 21.2 ± 0.4
ClC(Cl)Cc1ccco1 | Cl.Cl/C=C/c1ccco1 | 60.3 ± 0.7 | 13.8 ± 0.6
ClCCC1CC1 | C=CC1CC1.Cl | 61.1 ± 0.4 | 18.1 ± 0.4
CC(C)(C)CC(Cl)CF | CC(C)(C)C/C=C/F.Cl | 61.7 ± 0.6 | 17.6 ± 0.6
CSCCCl | C1CSC1.Cl | 90.0 ± 0.4 | 16.6 ± 0.3